Easiest reactions found, calculated (gas phase, no zero-point energy; products apart; closed-shell steps only; machine-learned potential)

{"reactant": "COC1=C(F)C1=O", "reactions_ev": [{"product": "COC#CC(=O)F", "reaction_energy": -0.8, "barrier": 1.61, "error": 0.02}, {"product": "COC(=O)C#CF", "reaction_energy": -0.5, "barrier": 2.38, "error": 0.02}, {"product": "OC1=C(F)C12CO2", "reaction_energy": 1.37, "barrier": 3.53, "error": 0.02}, {"product": "COC#CF.[C-]#[O+]", "reaction_energy": 0.9, "barrier": 3.63, "error": 0.09, "type": "retro-[2+1] cycloaddition"}]}
{"reactant": "C=C[C@@](N)(O)[C@@H](C)O", "reactions_ev": [{"product": "C=CC(=N)C(C)O.O", "reaction_energy": 0.44, "barrier": 1.68, "error": 0.02, "type": "loss of water"}, {"product": "C=C.CC(O)C(N)=O", "reaction_energy": 0.0, "barrier": 3.46, "error": 0.02, "type": "loss of ethylene"}]}
{"reactant": "C=CCC(C)(F)S", "reactions_ev": [{"product": "C=CC.CC(F)=S", "reaction_energy": 0.77, "barrier": 1.8, "error": 0.02, "type": "loss of propene"}, {"product": "C=CCC(C)=S.F", "reaction_energy": 0.54, "barrier": 2.0, "error": 0.02, "type": "loss of hydrogen fluoride"}, {"product": "C[C@@H]1C[C@@](C)(F)S1", "reaction_energy": -0.27, "barrier": 2.38, "error": 0.09}, {"product": "C=C/C=C(/C)S.F", "reaction_energy": 0.44, "barrier": 2.44, "error": 0.02, "type": "loss of hydrogen fluoride"}, {"product": "C=C/C=C(/C)F.S", "reaction_energy": 0.74, "barrier": 3.08, "error": 0.02, "type": "loss of hydrogen sulfide"}, {"product": "C.C=CCC(F)=S", "reaction_energy": 0.74, "barrier": 4.07, "error": 0.09, "type": "loss of methane"}]}
{"reactant": "NC(=O)COCCl", "reactions_ev": [{"product": "N=C(O)COCCl", "reaction_energy": 0.52, "barrier": 2.06, "error": 0.02, "type": "[1,3] hydrogen shift"}, {"product": "Cl.O=C1COCN1", "reaction_energy": 0.39, "barrier": 2.39, "error": 0.02, "type": "loss of hydrogen chloride"}, {"product": "N/C(O)=C\\OCCl", "reaction_energy": 1.09, "barrier": 2.84, "error": 0.02, "type": "[1,3] hydrogen shift"}, {"product": "C=C(N)O.O=CCl", "reaction_energy": 1.02, "barrier": 3.0, "error": 0.02}, {"product": "C=O.NC(=O)CCl", "reaction_energy": 0.57, "barrier": 3.22, "error": 0.02, "type": "loss of formaldehyde"}, {"product": "NC1(OCCl)CO1", "reaction_energy": 1.51, "barrier": 3.59, "error": 0.02}, {"product": "COCCl.N=C=O", "reaction_energy": 0.75, "barrier": 4.67, "error": 0.02, "type": "loss of isocyanic acid"}]}
{"reactant": "FCC1(Br)CS1", "reactions_ev": [{"product": "FCC(=S)CBr", "reaction_energy": -0.04, "barrier": 1.93, "error": 0.02}, {"product": "FC[C-]1C[S+]1Br", "reaction_energy": 1.55, "barrier": 2.29, "error": 0.02, "type": "[1,2] shift of a group"}, {"product": "FC/C(Br)=C/S", "reaction_energy": -0.02, "barrier": 2.31, "error": 0.09}, {"product": "Br.F/C=C1/CS1", "reaction_energy": 1.19, "barrier": 2.41, "error": 0.02, "type": "loss of hydrogen bromide"}, {"product": "F/C=C(\\Br)CS", "reaction_energy": 0.13, "barrier": 2.72, "error": 0.09}, {"product": "C=C(Br)CSF", "reaction_energy": 0.56, "barrier": 3.17, "error": 0.09}]}
{"reactant": "C[C@@]1(S)CSC[C@H](N)O1", "reactions_ev": [{"product": "CC(=S)CSCC(N)O", "reaction_energy": 0.44, "barrier": 1.8, "error": 0.03}, {"product": "CC(O)(S)CSCC=N", "reaction_energy": 0.51, "barrier": 2.2, "error": 0.03}, {"product": "C/C(S)=C\\SCC(N)O", "reaction_energy": 0.45, "barrier": 3.26, "error": 0.03}, {"product": "CC(N)(S)CSCC=O", "reaction_energy": 0.33, "barrier": 3.27, "error": 0.03}, {"product": "CSCC(N)OC(C)=S", "reaction_energy": 0.12, "barrier": 3.5, "error": 0.03}, {"product": "[CH2-][S+]1CC(C)(S)OC1N", "reaction_energy": 2.31, "barrier": 3.8, "error": 0.03, "type": "[1,2] shift of a group"}]}
{"reactant": "CC[C@@H](O)[C@H](N)N(C)CC", "reactions_ev": [{"product": "CCC(O)C=N.CCNC", "reaction_energy": 0.66, "barrier": 2.01, "error": 0.03}, {"product": "CC/C(O)=C/N.CCNC", "reaction_energy": 0.63, "barrier": 2.92, "error": 0.03}, {"product": "CCC=O.CCN(C)CN", "reaction_energy": 0.69, "barrier": 4.09, "error": 0.03}]}
{"reactant": "Cc1cc(C2CCC2)no1", "reactions_ev": [{"product": "C=CC(C)c1cc(C)on1", "reaction_energy": -0.16, "barrier": 3.42, "error": 0.09}, {"product": "C=C1C=C(C2CCC2)[N-][OH+]1", "reaction_energy": 3.16, "barrier": 4.24, "error": 0.03, "type": "[1,3] hydrogen shift"}, {"product": "C=C=CC(N=O)C1CCC1", "reaction_energy": 2.87, "barrier": 5.98, "error": 0.09}]}